Calculated relative energies of isomers, kcal/mol (gas phase, no zero-point energy; best shapes found; from a machine-learned potential)

| isomer | energy |
|---|---|
| C=CN1CC(C)=NC1C | 0.0 |
| C/C=N/C1(C)CC=NC1 | 0.3 ± 0.6 |
| C=CN1CC(=C)NC1C | 10.7 ± 0.6 |
| C[C@H]1N[C@@]2(C)C=CN1C2 | 12.8 ± 0.6 |

| isomer | energy |
|---|---|
| CC(=N/O)/C(=C/O)CN | 0.0 |
| C=C(NO)/C(=C/O)CN | 12.4 ± 0.6 |
| C=C(NO)/C(=C/[O-])C[NH3+] | 35.0 ± 0.6 |

| isomer | energy |
|---|---|
| CO[C@H]1CCC(=O)[C@@]1(N)OC | 0.0 |
| C=C(O)C(N)(OC)C(=O)CC | 1.0 ± 0.8 |
| C=C(OC)C(N)(OC)C(C)=O | 11.0 ± 0.8 |
| C=C(O)C(N)(OC)C(=C)OC | 25.1 ± 0.8 |
| C=C(O)[C@]1(OC)N[C@]1(C)OC | 31.0 ± 0.8 |

| isomer | energy |
|---|---|
| C=C(C)[C@H]1N=CO[C@H]1C | 0.0 |
| C=C(C)/C(CC)=N/C=O | 0.2 ± 0.6 |
| C=C(C)C(=C/C)/N=C\O | 5.0 ± 0.6 |

| isomer | energy |
|---|---|
| COC(=O)C/C=C(\[O-])F | 0.0 |
| O=C1CC([C-](O)F)CO1 | 33.9 ± 0.6 |
| COC1(O)C[C-]=C(F)O1 | 63.4 ± 0.7 |

| isomer | energy |
|---|---|
| O=C(Br)CS | 0.0 |
| OC(=S)CBr | 2.4 ± 0.3 |
| OC1(Br)CS1 | 17.8 ± 0.3 |
| [CH2-]/[S+]=C(\O)Br | 59.0 ± 0.4 |
| [OH+]=C(Br)C[S-] | 64.4 ± 2.0 |

| isomer | energy |
|---|---|
| O=C1CCNC(=O)C1 | 0.0 |
| O=C1C=C(O)NCC1 | 13.8 ± 0.6 |
| O=C1C=C([O-])[NH2+]CC1 | 27.4 ± 0.6 |
| C=N/C(O)=C\C(=C)O | 50.0 ± 0.6 |
| [O-]C1=CC([OH2+])=NCC1 | 71.8 ± 0.6 |

| isomer | energy |
|---|---|
| C/N=C(/[C@@H](F)CN)[C@H](N)C#N | 0.0 |
| CN1[C@H](CN)[C@@]1(F)[C@H](N)C#N | 11.7 ± 0.8 |
| C/[N+](=C/CN)[C-](F)C(N)C#N | 40.9 ± 0.8 |
| CN1[C-](C[NH3+])[C@@]1(F)[C@H](N)C#N | 65.4 ± 0.8 |

| isomer | energy |
|---|---|
| COC(=O)C1=NOC1 | 0.0 |
| C=C(N=O)C(=O)OC | 4.1 ± 0.6 |
| COCC(=C=O)N=O | 21.0 ± 0.6 |
| COC1=C(N=O)CO1 | 32.0 ± 0.6 |

| isomer | energy |
|---|---|
| CC1(O)CSSC1=O | 0.0 |
| CSSC(=O)C(C)=O | 8.1 ± 0.6 |
| CC(=O)CSS[C]O | 47.8 ± 0.6 |